Calculated relative energies of isomers, kcal/mol (gas phase, no zero-point energy; best shapes found; machine-learned potential, ±0.6 kcal/mol)

CS(=O)(=O)C1CCN1  0
C=S(=O)(O)C1CCN1  46
CS(=O)(O)=C1CCN1  56